Computed reactant, transition state and product (electronic energies, gas phase; machine-learned potential, ±2 kJ/mol)

N/N=C1/[C@H]2O[C@@H]12 → NN=C=CC=O

10
reactant, positions in Å
N -1.60 1.03 0.89
N -0.21 0.94 0.99
C 0.35 0.20 0.14
C 0.23 -0.83 -0.90
O 1.45 -0.52 -1.59
C 1.52 -0.59 -0.17
H -1.87 1.95 1.22
H -1.92 0.90 -0.06
H -0.28 -1.77 -1.02
H 2.15 -1.29 0.35

10
transition state, 80 kJ/mol above the reactant
N -1.60 0.74 1.01
N -0.32 0.34 1.30
C 0.34 -0.17 0.33
C 0.38 -0.65 -1.13
O 1.13 0.19 -1.84
C 1.46 -0.79 -0.13
H -1.92 1.40 1.70
H -1.74 1.05 0.05
H -0.24 -1.43 -1.57
H 2.53 -0.90 -0.14

10
product, -251 kJ/mol relative to the reactant
N -1.42 0.87 1.65
N -0.47 -0.12 1.39
C 0.24 -0.12 0.40
C 0.54 -0.95 -1.85
O 1.21 -1.10 -2.85
C 1.03 -0.27 -0.65
H -1.55 0.91 2.64
H -1.12 1.77 1.30
H -0.49 -1.33 -1.79
H 2.04 0.12 -0.64

Bond lengths, start to saddle to product (Å; atoms in order): C3-C4 1.47, 1.54, 2.42; O5-C6 1.43, 2.00, 2.36


CSC(P)C(=O)Br → Br.CSC(P)=C=O (loss of hydrogen bromide)

13
reactant, positions in Å
C 1.05 0.04 1.98
S 1.41 0.63 0.32
C 0.16 -0.28 -0.60
P 0.37 0.20 -2.40
C -1.24 0.01 -0.14
O -1.66 0.99 0.37
Br -2.44 -1.51 -0.51
H 1.11 -1.04 2.03
H 1.82 0.46 2.63
H 0.07 0.39 2.31
H 0.34 -1.36 -0.53
H -0.20 1.48 -2.26
H -0.84 -0.39 -2.84

13
transition state, 154 kJ/mol above the reactant
C 1.12 -0.27 1.95
S 1.35 0.82 0.52
C 0.03 0.17 -0.53
P 0.38 0.15 -2.37
C -1.16 0.83 -0.22
O -2.09 1.41 0.06
Br -1.76 -2.26 -0.12
H 1.14 -1.31 1.64
H 1.95 -0.05 2.62
H 0.18 -0.05 2.46
H -0.30 -0.93 -0.30
H 0.01 1.49 -2.65
H -0.89 -0.38 -2.70

13
product, 87 kJ/mol relative to the reactant
C 1.39 -0.49 1.54
S 1.25 1.13 0.76
C -0.03 0.84 -0.42
P 0.30 0.05 -2.02
C -1.19 1.41 -0.15
O -2.22 1.89 0.06
Br -1.84 -2.40 0.38
H 1.57 -1.26 0.79
H 2.25 -0.43 2.21
H 0.50 -0.73 2.12
H -1.21 -1.13 0.26
H 0.18 1.17 -2.87
H -1.00 -0.42 -2.29

Changing bonds at start, saddle and product (Å; atoms numbered as listed): C3-H11 1.09, 1.17, 2.39; C5-Br7 1.98, 3.15, 3.90; Br7-H11 2.79, 1.98, 1.42


CC/N=C(/C)[SiH2]C → C.CC1=NCC[SiH2]1 (loss of methane)

20
reactant, positions in Å
C 1.12 -0.54 2.16
C 1.02 0.87 1.62
N 1.35 0.90 0.20
C 0.42 0.71 -0.66
C 0.82 0.73 -2.11
Si -1.42 0.33 -0.38
C -1.75 -1.43 -0.91
H 0.96 -0.56 3.24
H 0.36 -1.18 1.70
H 2.10 -0.97 1.94
H 1.75 1.51 2.13
H 0.03 1.29 1.83
H 0.56 -0.21 -2.61
H 0.30 1.52 -2.64
H 1.90 0.89 -2.19
H -1.86 0.51 1.01
H -2.19 1.26 -1.24
H -1.47 -1.59 -1.95
H -1.18 -2.13 -0.30
H -2.80 -1.68 -0.80

20
transition state, 342 kJ/mol above the reactant
C 0.54 -0.49 1.45
C 1.32 0.82 1.44
N 1.51 1.38 0.09
C 0.60 1.06 -0.74
C 0.63 1.61 -2.14
Si -0.89 0.04 -0.13
C -1.39 -2.05 0.01
H 0.09 -0.67 2.42
H -0.47 -1.28 0.69
H 1.24 -1.31 1.24
H 2.31 0.70 1.88
H 0.81 1.58 2.03
H 0.65 0.80 -2.87
H -0.27 2.19 -2.34
H 1.50 2.24 -2.27
H -1.75 0.72 0.85
H -1.71 -0.02 -1.39
H -1.08 -2.41 -0.97
H -1.15 -2.81 0.76
H -2.47 -1.88 0.03

20
product, 8 kJ/mol relative to the reactant
C 0.42 0.01 1.29
C 1.60 1.01 1.25
N 1.63 1.87 0.06
C 0.66 1.73 -0.77
C 0.62 2.58 -2.00
Si -0.57 0.41 -0.24
C -1.65 -3.46 0.35
H -0.17 0.13 2.20
H -0.94 -2.79 0.82
H 0.78 -1.02 1.27
H 2.56 0.49 1.27
H 1.58 1.67 2.11
H 0.63 1.95 -2.90
H -0.30 3.16 -2.03
H 1.47 3.26 -2.03
H -1.93 0.95 0.01
H -0.70 -0.69 -1.22
H -1.33 -3.67 -0.66
H -1.71 -4.38 0.92
H -2.63 -2.99 0.33

Bond lengths, start to saddle to product (Å; atoms in order): C1-H9 1.09, 1.49, 3.14; Si6-C7 1.87, 2.15, 4.06; C1-Si6 3.70, 2.19, 1.87; C7-H9 3.37, 1.39, 1.09